[R]c1ccccc1 with hydrogen bromide (addition): computed barriers against R (gas phase, electronic energies; relative to separate molecules; lowest routes found; machine-learned potential, ±0.8 kcal/mol)

R = dimethylphosphino: Br.CP(C)c1ccccc1 → CP(C)[C@H]1C=CC=C[C@@H]1Br

barrier, reaction energy (kcal/mol)
- cyclopropyl  45.7  13.9
- carboxymethyl  42.2  12.7
- difluoromethyl  44.3  12.1
- trimethylsilyl  31.7  11.2
- hydroxymethyl  43.7  12.7
- dimethylphosphino  38.6  11.9
- tert-butyl  42.1  13.9
- dihydroxyboryl  40.0  14.4
- trifluoromethyl  46.5  13.3
- ethynyl  49.4  17.8